Calculated reaction energies (gas phase, electronic energies; products apart; closed-shell steps only; machine-learned potential, ±0.03 eV)

Reactions of N#C[C@]1(N)N=CC[C@@H]1N
  N=C=C(N)/N=C\CC=N   energy change 2.03 eV
  N.N#CC1(N)C=CC=N1   energy change 0.76 eV
  N#CC(=N)C(N)CC=N   energy change 0.52 eV
  N=C=C(N)/N=C\C=C\N   energy change 1.76 eV
  N=C1N[C@H]2CC=N[C@@]12N   energy change 0.48 eV
  N#CC(N)/N=C\CC=N   energy change 0.95 eV
  N#CC(=N)/N=C\CCN   energy change 0.78 eV
Reactions of CO[C@H](C)[C@@](F)(Br)/C=C\O
  Br.COC(C)/C(F)=C/C=O   energy change 0.44 eV
  Br.COC(C)/C(F)=C\C=O   energy change 0.45 eV
  COC(C)/C(Br)=C/C=O.F   energy change 0.29 eV
  CO[C@H](C)[C@@](F)(Br)CC=O   energy change -0.35 eV
  CO/C(C)=C(Br)/C=C\O.F   energy change 0.43 eV
  COC(C)C(Br)=C=CO.F   energy change 1.17 eV
  C=COC.OC/C=C(\F)Br   energy change 1.38 eV